Reactions found by calculation (gas phase, no zero-point energy; products apart; closed-shell steps only; from a machine-learned potential)

COc1ccc(CC[CH:1]2[CH2:2][O:3]2)cc1 → COc1ccc(CC[CH2:1][CH:2]=[O:3])cc1 (rearrangement): broken C1-O3, C2-H4; formed C1-H4; barrier 62.3 ± 2.1 kcal/mol, energy change -22.1 ± 0.5 kcal/mol

COc1ccc(CC[CH:1]2[CH2:2][O:3]2)cc1 → COc1ccc(CC[C:1]([CH3:2])=[O:3])cc1 (rearrangement): broken C1-H4, C2-O3; formed C2-H4; barrier 63.6 ± 2.1 kcal/mol, energy change -28.6 ± 0.5 kcal/mol

COc1ccc(C[CH2:1][CH:2]2C[O:3]2)cc1 → COc1ccc(C/[CH:1]=[CH:2]\C[OH:3])cc1 (rearrangement): broken C1-H4, C2-O3; formed O3-H4; barrier 65.1 ± 0.5 kcal/mol, energy change -7.9 ± 0.5 kcal/mol

c1c[c:1]([O:2][CH3:3])ccc1CCC1CO1 → [O:2]=[CH2:3].c1c[cH:1]ccc1CCC1CO1 (loss of formaldehyde): broken C1-O2, C3-H4; formed C1-H4; barrier 110.0 ± 0.6 kcal/mol, energy change 12.8 ± 0.5 kcal/mol

N#Cc1cc[c:2](CCC(=O)[OH:1])[cH:3]c1 → N#CC1=C[CH2:3][C:2]2(C=C1)CCC(=O)[O:1]2 (rearrangement): broken O1-H4; formed O1-C2, C3-H4; barrier 74.1 ± 0.9 kcal/mol, energy change 27.0 ± 0.9 kcal/mol

N#Cc1c[cH:4]c(CC[C:1](O)=[O:2])c[cH:3]1 → N#CC1=C[C@@H:4]2C3=C[C@H:3]1[O:2][C@@:1]2(O)CC3 (rearrangement): formed C1-C4, O2-C3; barrier 78.6 ± 0.9 kcal/mol, energy change 66.8 ± 0.9 kcal/mol

N#Cc1ccc(C[CH2:1][C:2](=O)[OH:3])cc1 → N#Cc1ccc(C[CH3:1])cc1.O=[C:2]=[O:3] (loss of carbon dioxide): broken C1-C2, O3-H4; formed C1-H4; barrier 80.0 ± 0.9 kcal/mol, energy change -4.5 ± 0.9 kcal/mol

N#Cc1cc[c:3](CCC(=[O:1])[OH:2])[cH:4]c1 → N#CC1=C[C@@H:4]2[O:1]C(=[O:2])CC[C@H:3]2C=C1 (rearrangement): broken O2-H5; formed O1-C4, C3-H5; barrier 84.7 ± 0.9 kcal/mol, energy change 33.0 ± 0.9 kcal/mol

N#Cc1ccc(C[CH2:1][C:2](=O)[OH:3])cc1 → N#Cc1ccc(C[CH2:1][OH:3])cc1.[O+]#[C-:2] (loss of carbon monoxide): broken C1-C2, C2-O3; formed C1-O3; barrier 111.3 ± 0.9 kcal/mol, energy change 27.2 ± 0.9 kcal/mol